Easiest reactions found, calculated (electronic energies, gas phase; products apart; closed-shell steps only; from a machine-learned potential)

reactant: C1=C2SCN2OC1
product: C=CC1=[N+]([O-])CS1
barrier: 107 ± 2 kJ/mol
reaction energy: -41 ± 2 kJ/mol

reactant: C1=C2SCN2OC1
product: C=[N+]1OCC=C1[S-]
barrier: 114 ± 2 kJ/mol
reaction energy: -23 ± 2 kJ/mol

reactant: C1=C2SCN2OC1
product: O=CCC1=NCS1
barrier: 150 ± 9 kJ/mol
reaction energy: -212 ± 2 kJ/mol

reactant: C[C@]12C[C@@]1(N)CCN2
product: CC1(C)NCCC1=N
barrier: 255 ± 9 kJ/mol
reaction energy: -65 ± 2 kJ/mol

reactant: C[C@]12C[C@@]1(N)CCN2
product: CC1CC(=N)CCN1
barrier: 272 ± 9 kJ/mol
reaction energy: -76 ± 2 kJ/mol

reactant: C[C@]12C[C@@]1(N)CCN2
product: C[C@]12[CH-][C@@]1(N)CC[NH2+]2
barrier: 293 ± 2 kJ/mol
reaction energy: 277 ± 3 kJ/mol

reactant: C[C@]12C[C@@]1(N)CCN2
product: C=C1CC1(N)CCN
barrier: 304 ± 2 kJ/mol
reaction energy: 104 ± 2 kJ/mol

reactant: C[C@]12C[C@@]1(N)CCN2
product: CC1=NCCC(N)C1
barrier: 356 ± 2 kJ/mol
reaction energy: -80 ± 2 kJ/mol

reactant: C[C@]12C[C@@]1(N)CCN2
product: CCNC1(C)CC1=N
barrier: 445 ± 2 kJ/mol
reaction energy: 102 ± 2 kJ/mol

reactant: C=C1O[C@H]2C[C@H](N2)C1=O
product: CC(=O)C(=O)C1CC=N1
barrier: 189 ± 3 kJ/mol
reaction energy: 7 ± 3 kJ/mol

reactant: C=C1O[C@H]2C[C@H](N2)C1=O
product: C=C(O)C(=O)C1CC=N1
barrier: 200 ± 3 kJ/mol
reaction energy: 30 ± 3 kJ/mol

reactant: C=C1O[C@H]2C[C@H](N2)C1=O
product: CC(=O)C(=O)C1C=CN1
barrier: 250 ± 3 kJ/mol
reaction energy: 32 ± 3 kJ/mol

reactant: CCOC[C@H]1SC[C@H]1N
product: C=S.CCOC/C=C\N
barrier: 267 ± 9 kJ/mol
reaction energy: 112 ± 3 kJ/mol

reactant: CCOC[C@H]1SC[C@H]1N
product: CCOC[C@H]1S[CH-][C@H]1[NH3+]
barrier: 288 ± 3 kJ/mol
reaction energy: 276 ± 3 kJ/mol

reactant: CCOC[C@H]1SC[C@H]1N
product: C=C(N)C(S)COCC
barrier: 291 ± 9 kJ/mol
reaction energy: -11 ± 3 kJ/mol

reactant: CCOC[C@H]1SC[C@H]1N
product: CCOCCSCC=N
barrier: 392 ± 3 kJ/mol
reaction energy: 2 ± 3 kJ/mol

reactant: CCOC[C@H]1SC[C@H]1N
product: CCOCC(C=N)SC
barrier: 408 ± 3 kJ/mol
reaction energy: 1 ± 3 kJ/mol

reactant: C=C1CNC(C)(C)C1Cl
product: C=C(C)NC/C(C)=C/Cl
barrier: 276 ± 3 kJ/mol
reaction energy: 51 ± 3 kJ/mol

reactant: C=C1CNC(C)(C)C1Cl
product: C.C=C1CN=C(C)C1Cl
barrier: 353 ± 9 kJ/mol
reaction energy: 47 ± 3 kJ/mol

reactant: C=C1CNC(C)(C)C1Cl
product: CC1(C)[C@H](Cl)[C@@]2(C)CN12
barrier: 387 ± 3 kJ/mol
reaction energy: 109 ± 3 kJ/mol

reactant: C=C1CNC(C)(C)C1Cl
product: C=CC(Cl)C(C)(C)N=C
barrier: 485 ± 3 kJ/mol
reaction energy: 68 ± 3 kJ/mol

reactant: C#CSC(=C)C(=O)OC(C)O
product: C#CSC(=C)C(=O)O.CC=O
barrier: 95 ± 3 kJ/mol
reaction energy: 60 ± 3 kJ/mol

reactant: C#CSC(=C)C(=O)OC(C)O
product: C#CSC(=C)C(=O)O.C=CO
barrier: 231 ± 3 kJ/mol
reaction energy: 99 ± 3 kJ/mol

reactant: C#CSC(=C)C(=O)OC(C)O
product: C#CC(=O)OC(C)O.C=C=S
barrier: 242 ± 3 kJ/mol
reaction energy: 101 ± 3 kJ/mol

reactant: C#CSC(=C)C(=O)OC(C)O
product: C=C=C(OC=C=S)OC(C)O
barrier: 269 ± 3 kJ/mol
reaction energy: 189 ± 3 kJ/mol

reactant: C#CSC(=C)C(=O)OC(C)O
product: C#CS[C@H]1CO[C@H](C)OC1=O
barrier: 272 ± 3 kJ/mol
reaction energy: -16 ± 3 kJ/mol

reactant: CN/C=C(\N)C(CN)SC
product: C=N.CNC/C(N)=C\SC
barrier: 224 ± 3 kJ/mol
reaction energy: 106 ± 3 kJ/mol

reactant: CN/C=C(\N)C(CN)SC
product: C=C(SC)/C(N)=C/NC.N
barrier: 274 ± 3 kJ/mol
reaction energy: 50 ± 3 kJ/mol

reactant: CN/C=C(\N)C(CN)SC
product: CNC=C=N.CSCCN
barrier: 468 ± 3 kJ/mol
reaction energy: 160 ± 3 kJ/mol

reactant: N=C(Br)C1OC=NCS1
product: C=NC=O.N=C(Br)C=S
barrier: 155 ± 3 kJ/mol
reaction energy: 125 ± 3 kJ/mol

reactant: N=C(Br)C1OC=NCS1
product: N=C1OC=NCSC1Br
barrier: 260 ± 3 kJ/mol
reaction energy: 9 ± 3 kJ/mol

reactant: N=C(Br)C1OC=NCS1
product: [C-]#[N+]CSC(O)C(=N)Br
barrier: 284 ± 3 kJ/mol
reaction energy: 64 ± 3 kJ/mol

reactant: N=C(Br)C1OC=NCS1
product: C=NCOC(=S)C(=N)Br
barrier: 299 ± 3 kJ/mol
reaction energy: 58 ± 3 kJ/mol

reactant: N=C(Br)C1OC=NCS1
product: N#CBr.[CH]SC/N=C\O
barrier: 377 ± 3 kJ/mol
reaction energy: 315 ± 3 kJ/mol

reactant: N=C(Br)C1OC=NCS1
product: C1=NCSCO1.N#CBr
barrier: 434 ± 3 kJ/mol
reaction energy: 78 ± 3 kJ/mol